Easiest reactions found, calculated (gas phase, electronic energies; reactants and products apart; closed-shell steps only; from a machine-learned potential)

{"reactant": "CC1=CC12CN2.CC1CO1", "reactions_kcal_mol": [{"product": "CC1=CC12C[NH+]2C(C)C[O-]", "reaction_energy": 7, "barrier": 47, "error": 1}]}

{"reactant": "CC[C@]12S[C@H]1[C@H]2C", "reactions_kcal_mol": [{"product": "C/C=C(/C=S)CC", "reaction_energy": -27, "barrier": 29, "error": 1}, {"product": "C/C=C/C(=S)CC", "reaction_energy": -28, "barrier": 29, "error": 1}]}

{"reactant": "NCOC1CC1=O", "reactions_kcal_mol": [{"product": "O[C@]12C[C@H]1OCN2", "reaction_energy": -16, "barrier": 29, "error": 1}, {"product": "CC1OCNC1=O", "reaction_energy": -56, "barrier": 38, "error": 1}, {"product": "C=C(C=O)OCN", "reaction_energy": -28, "barrier": 64, "error": 1}]}

{"reactant": "NC[SiH]1CC1=O", "reactions_kcal_mol": [{"product": "C=[SiH]CN.[C-]#[O+]", "reaction_energy": -2, "barrier": 13, "error": 1, "type": "retro-[2+1] cycloaddition"}, {"product": "C=C([O-])[SiH]1C[NH2+]1", "reaction_energy": 1, "barrier": 17, "error": 1}, {"product": "NC[SiH-]CC#[O+]", "reaction_energy": 15, "barrier": 26, "error": 2, "type": "ring opening"}]}

{"reactant": "CC(=S)[C@H](C=O)[C@H](C)F", "reactions_kcal_mol": [{"product": "C/C(S)=C(/C=O)C(C)F", "reaction_energy": -2, "barrier": 53, "error": 1, "type": "[1,3] hydrogen shift"}, {"product": "C/C(S)=C(\\C=O)C(C)F", "reaction_energy": -1, "barrier": 56, "error": 1, "type": "[1,3] hydrogen shift"}, {"product": "C/C=C(/C=O)C(C)=S.F", "reaction_energy": 9, "barrier": 56, "error": 1, "type": "loss of hydrogen fluoride"}, {"product": "C[C@H](F)[C@@H]1C(=S)C[C@@H]1O", "reaction_energy": 10, "barrier": 57, "error": 2}, {"product": "CC1=C([C@H](C)F)[C@H](O)S1", "reaction_energy": 7, "barrier": 57, "error": 1}, {"product": "C=CF.CC(=S)/C=C/O", "reaction_energy": 29, "barrier": 58, "error": 1}, {"product": "C=CC(C=O)C(C)=S.F", "reaction_energy": 17, "barrier": 61, "error": 1, "type": "loss of hydrogen fluoride"}, {"product": "C=C(S)[C@H](C=O)[C@H](C)F", "reaction_energy": 4, "barrier": 62, "error": 1, "type": "[1,3] hydrogen shift"}]}

{"reactant": "C[C@H]1COCS[C@@H]1F", "reactions_kcal_mol": [{"product": "COCC(C)C(F)=S", "reaction_energy": 13, "barrier": 73, "error": 1}, {"product": "CC(CF)COC=S", "reaction_energy": 6, "barrier": 77, "error": 2}]}